Loss of chloromethane: 6 computed examples (electronic energies, gas phase; products apart; closed-shell steps only; from a machine-learned potential, ±2 kJ/mol)

(reaction energy, barrier; kJ/mol)
C/C(=C/NO)SCCl>>CC(=S)/C=N/O.CCl  18  229
C/C(=C/NO)SCCl>>CC(=S)/C=N\O.CCl  36  308
CC(N)C(=C=CS)CCl>>CC(N)C#CC=S.CCl  100  340
CC[C@@H](C)[C@@H](S)CCl>>CCC(C)C=S.CCl  95  357
C=CC(O)CCl>>C=CC=O.CCl  55  388
COC(=O)/C=C/C(O)CCl>>CCl.COC(=O)/C=C/C=O  61  390